Calculated reactions (gas phase, electronic energies; reactants and products apart; closed-shell steps only; machine-learned potential)

reactant: BrC[SH:1].CN(C)[CH:3]=[CH2:2]
product: CN(C)[CH:3]([S:1]CBr)[CH3:2]
bonds: broken S1–H4; formed S1–C3, H4–C2
barrier: 15.7 ± 0.6 kcal/mol
reaction energy: -21.7 ± 0.6 kcal/mol

reactant: C=C[Si@](C)(C(C)=O)[C@:1](C)([NH2:2])[F:3]
product: C=C[Si](C)(C(C)=O)[C:1](C)=[NH:2].[FH:3]
bonds: broken C1–F3, N2–H4; formed F3–H4
barrier: 37.8 ± 0.8 kcal/mol
reaction energy: 15.7 ± 0.8 kcal/mol

reactant: C=C[Si@@:1](C)([C@](C)(N)F)[C:2]([CH3:3])=[O:4]
product: C=C[Si@@:1](C)([C@](C)(N)F)[O:4][CH:2]=[CH2:3]
bonds: broken Si1–C2, C3–H5; formed Si1–O4, C2–H5
barrier: 63.9 ± 0.8 kcal/mol
reaction energy: -16.1 ± 0.8 kcal/mol

reactant: C1C(=[CH2:1])[N:2]1[CH:3]1C[CH2:4]1
product: C1C([CH3:1])=[N:2]1.C1[CH:3]=[CH:4]1
bonds: broken N2–C3, C4–H5; formed C1–H5
barrier: 65.8 ± 0.5 kcal/mol
reaction energy: 39.6 ± 0.5 kcal/mol

reactant: C([SH:1])[C:2]#[CH:3].[BrH:4]
product: C1[S:1][C:2]1=[CH2:3].[BrH:4]
bonds: broken S1–H5, Br4–H6; formed S1–C2, C3–H6, H5–Br4
barrier: 26.9 ± 0.4 kcal/mol
reaction energy: -9.8 ± 0.3 kcal/mol

reactant: SC[C:1]#[CH:2].[BrH:3]
product: SC[C:1](=[CH2:2])[Br:3]
bonds: broken Br3–H4; formed C1–Br3, C2–H4
barrier: 32.6 ± 0.5 kcal/mol
reaction energy: -33.7 ± 0.4 kcal/mol

reactant: C([SH:1])[C:2]#[CH:3].[BrH:4]
product: C1[SH+:1][C-:2]1[CH2:3][Br:4]
bonds: broken Br4–H5; formed S1–C2, C3–Br4, C3–H5
barrier: 39.9 ± 0.3 kcal/mol
reaction energy: 15.4 ± 0.5 kcal/mol

reactant: CO[C:1](CS)=[O:2].[FH:3]
product: CO[C:1](CS)([OH:2])[F:3]
bonds: broken F3–H4; formed C1–F3, O2–H4
barrier: 33.5 ± 0.5 kcal/mol
reaction energy: -0.5 ± 0.5 kcal/mol

reactant: C[O:2][C:1](=O)CS.[FH:3]
product: C[OH:2].O=[C:1](CS)[F:3]
bonds: broken C1–O2, F3–H4; formed C1–F3, O2–H4
barrier: 36.2 ± 0.5 kcal/mol
reaction energy: 11.3 ± 0.5 kcal/mol

reactant: COC(=O)[CH2:1][SH:2].[FH:3]
product: COC(=O)[CH2:1][F:3].[SH2:2]
bonds: broken C1–S2, F3–H4; formed C1–F3, S2–H4
barrier: 79.4 ± 0.5 kcal/mol
reaction energy: 11.1 ± 0.5 kcal/mol

reactant: [N-]=[N+:3]=[N:2][CH2:1]CCO
product: N#[N:3].OCC[CH:1]=[NH:2]
bonds: broken C1–H4, N2–N3; formed N2–H4
barrier: 43.6 ± 2.1 kcal/mol
reaction energy: -54.2 ± 0.5 kcal/mol

reactant: OC[CH2:4][CH2:1][N:2]=[N+]=[N-:3]
product: OC[CH:4]=[CH2:1].[N+](=[N-:2])=[NH:3]
bonds: broken C1–N2, C4–H5; formed N3–H5
barrier: 45.3 ± 0.5 kcal/mol
reaction energy: 19.9 ± 0.5 kcal/mol

reactant: OCC[CH2:1]N=[N+]=[N-:2]
product: OCC/[CH:1]=N/N=[NH:2]
bonds: broken C1–H3; formed N2–H3
barrier: 59.2 ± 0.5 kcal/mol
reaction energy: 8.5 ± 0.5 kcal/mol